Computed reactions, easiest found (gas phase, electronic energies; products apart; closed-shell steps only)

reaction, barrier, reaction energy (kJ/mol)
CC(=O)NSCS>>CC1(O)NSCS1  131 ± 2  +21 ± 2
CC(=O)NSCS>>CC(=O)SCSN  171 ± 2  +17 ± 2
CC(=O)NSCS>>C/C(O)=N\SCS  179 ± 2  +37 ± 2
CC(=O)NSCS>>CC(=N)O.S=CS  179 ± 2  +66 ± 2
CC(=O)NSCS>>C=S.CC(=O)NS  182 ± 2  +120 ± 2
O[C@]12CCO[C@H]1NCCO2>>O=C1CCOC1NCCO  218 ± 3  +44 ± 3
O[C@]12CCO[C@H]1NCCO2>>OCCC1(O)C=NCCO1  256 ± 3  +40 ± 3
O[C@]12CCO[C@H]1NCCO2>>CCOC1NCCOC1=O  373 ± 3  +16 ± 3
C=C(C)CC(C)N(S)CCl>>C[C@H]1CSN(CCl)[C@H](C)C1  267 ± 9  -74 ± 3
C=C(C)CC(C)N(S)CCl>>C[C@H]1CC(C)(C)[C@H](Cl)N1S  359 ± 3  -95 ± 3
O[C@H]1C=C2C=CN[C@@H](C2)O1>>N=C/C=C(/C=C\O)CC=O  132 ± 3  -22 ± 3
O[C@H]1C=C2C=CN[C@@H](C2)O1>>OC(O)/C=C1/C=CN=CC1  241 ± 3  -69 ± 3
O[C@H]1C=C2C=CN[C@@H](C2)O1>>O[C@H]1CC2=CC=N[C@@H](C2)O1  247 ± 3  0 ± 3
O[C@H]1C=C2C=CN[C@@H](C2)O1>>C1=CC2=CC(N1)OC=C2.O  295 ± 3  +194 ± 3
CN1PC1=C=S>>C/N=C1/PC1=S  109 ± 9  +2 ± 2
CN1PC1=C=S>>C=NPC#CS  154 ± 2  -40 ± 2
CN1PC1=C=S>>CN1C2C(=S)P21  173 ± 2  -24 ± 2
C=C1C=NCN=C1C(S)S>>Cc1cncnc1C(S)S  251 ± 3  -121 ± 3
C=C1C=NCN=C1C(S)S>>C=C1C2=NCN[C@H]1S[C@@H]2S  288 ± 3  +93 ± 3